Calculated reactions, lowest barriers found (gas phase, no zero-point energy; products apart; closed-shell steps only; ±3 kJ/mol)

N#CC1CNS/C(=C/S)N1

| product | barrier (kJ/mol) | reaction energy (kJ/mol) | kind |
|---|---|---|---|
| N#CC(C=N)NC(=S)CS | 257 | -28 |  |
| N#CC1CNSC(C=S)=N1.[H][H] | 259 | 127 | loss of hydrogen |
| C=NS/C(=C/S)NC=C=N | 273 | 184 |  |
| N#C/C=C/NS/C(N)=C/S | 334 | 16 |  |
| N=C1C2CN1S/C(=C/S)N2 | 378 | 114 |  |